Substituent effects on [R]CC(=O)N=[N+]=[N-] (ring closure (ring of 5)), calculated (gas phase, no zero-point energy; lowest routes found; machine-learned potential)

R = benzyl: [N-]=[N+]=NC(=O)CCc1ccccc1 → c1ccc(CCc2nnno2)cc1

barrier, kJ/mol
CC(C)(C)CC(=O)N=[N+]=[N-] → CC(C)(C)Cc1nnno1: 72 ± 3
[N-]=[N+]=NC(=O)CC1CC1 → C1CC1Cc1nnno1: 74 ± 3
CCCC(=O)N=[N+]=[N-] → CCCc1nnno1: 75 ± 2
[N-]=[N+]=NC(=O)CC1CCC1 → C1CC(Cc2nnno2)C1: 75 ± 3
COc1ccc(CC(=O)N=[N+]=[N-])cc1 → COc1ccc(Cc2nnno2)cc1: 76 ± 4
CC(=O)N=[N+]=[N-] → Cc1nnno1: 76 ± 2
Cc1ccc(CC(=O)N=[N+]=[N-])cc1 → Cc1ccc(Cc2nnno2)cc1: 76 ± 4
C=CCC(=O)N=[N+]=[N-] → C=CCc1nnno1: 76 ± 2
[N-]=[N+]=NC(=O)Cc1ccco1 → c1coc(Cc2nnno2)c1: 76 ± 3
[N-]=[N+]=NC(=O)Cc1ccc(Cl)cc1 → Clc1ccc(Cc2nnno2)cc1: 76 ± 4
[N-]=[N+]=NC(=O)Cc1ccc(C(F)(F)F)cc1 → FC(F)(F)c1ccc(Cc2nnno2)cc1: 77 ± 5
[N-]=[N+]=NC(=O)CC1CO1 → C1OC1Cc1nnno1: 77 ± 3
[N-]=[N+]=NC(=O)Cc1ccncc1 → c1cc(Cc2nnno2)ccn1: 77 ± 4
[N-]=[N+]=NC(=O)C[SiH3] → [SiH3]Cc1nnno1: 77 ± 2
[N-]=[N+]=NC(=O)CC(F)(F)F → FC(F)(F)Cc1nnno1: 77 ± 3
C=CCCC(=O)N=[N+]=[N-] → C=CCCc1nnno1: 77 ± 3
[N-]=[N+]=NC(=O)CS → SCc1nnno1: 78 ± 2
[N-]=[N+]=NC(=O)CC=O → O=CCc1nnno1: 78 ± 2
[N-]=[N+]=NC(=O)CCCl → ClCCc1nnno1: 78 ± 2
[N-]=[N+]=NC(=O)CCl → ClCc1nnno1: 79 ± 2
CSCC(=O)N=[N+]=[N-] → CSCc1nnno1: 79 ± 2
CCC(=O)N=[N+]=[N-] → CCc1nnno1: 79 ± 2
CC(=O)CC(=O)N=[N+]=[N-] → CC(=O)Cc1nnno1: 79 ± 3
[N-]=[N+]=NC(=O)CBr → BrCc1nnno1: 79 ± 2
[N-]=[N+]=NC(=O)CC(F)F → FC(F)Cc1nnno1: 79 ± 3
CS(=O)CC(=O)N=[N+]=[N-] → CS(=O)Cc1nnno1: 80 ± 3
[N-]=[N+]=NC(=O)CCCO → OCCCc1nnno1: 80 ± 3
[N-]=[N+]=NC(=O)CCc1ccccc1 → c1ccc(CCc2nnno2)cc1: 80 ± 4
[N-]=[N+]=NC(=O)CCF → FCCc1nnno1: 80 ± 2
[N-]=[N+]=NC(=O)CC(=O)O → O=C(O)Cc1nnno1: 80 ± 3
CC#CCC(=O)N=[N+]=[N-] → CC#CCc1nnno1: 80 ± 3
CP(C)CC(=O)N=[N+]=[N-] → CP(C)Cc1nnno1: 80 ± 3
C#CCCC(=O)N=[N+]=[N-] → C#CCCc1nnno1: 81 ± 3
[N-]=[N+]=NC(=O)CB(O)O → OB(O)Cc1nnno1: 81 ± 3
C#CCC(=O)N=[N+]=[N-] → C#CCc1nnno1: 81 ± 2
[N-]=[N+]=NC(=O)CF → FCc1nnno1: 81 ± 2
[N-]=[N+]=NC(=O)CC(N)=O → NC(=O)Cc1nnno1: 81 ± 3
COC(=O)CC(=O)N=[N+]=[N-] → COC(=O)Cc1nnno1: 82 ± 3
[N-]=[N+]=NC(=O)CCO → OCCc1nnno1: 82 ± 2
CC(=O)NCC(=O)N=[N+]=[N-] → CC(=O)NCc1nnno1: 83 ± 3
[N-]=[N+]=NC(=O)CCN → NCCc1nnno1: 83 ± 2
N#CCCC(=O)N=[N+]=[N-] → N#CCCc1nnno1: 84 ± 3
COCC(=O)N=[N+]=[N-] → COCc1nnno1: 84 ± 2
CC(=O)CCC(=O)N=[N+]=[N-] → CC(=O)CCc1nnno1: 85 ± 3
[N-]=[N+]=NC(=O)COC(F)(F)F → FC(F)(F)OCc1nnno1: 85 ± 3
COCCC(=O)N=[N+]=[N-] → COCCc1nnno1: 86 ± 3
[N-]=[N+]=NC(=O)CN → NCc1nnno1: 86 ± 2
[N-]=[N+]=NC(=O)CO → OCc1nnno1: 87 ± 2
C[Si](C)(C)CC(=O)N=[N+]=[N-] → C[Si](C)(C)Cc1nnno1: 88 ± 3
CC(=O)OCC(=O)N=[N+]=[N-] → CC(=O)OCc1nnno1: 89 ± 3